Calculated reaction path (electronic energies, gas phase; machine-learned potential, ±2 kJ/mol)

C/N=C/COC=O → C/N=C/CO.[C-]#[O+] (loss of carbon monoxide)

Start (Å)
C -0.4 -2.2 0.1
N -0.1 -0.8 -0.1
C 0.5 -0.2 0.7
C 0.8 1.3 0.6
O 0.7 1.7 -0.8
C -0.5 1.8 -1.3
O -0.8 2.1 -2.4
H -1.5 -2.4 0.1
H -0.0 -2.6 1.1
H 0.1 -2.8 -0.7
H 0.8 -0.6 1.7
H 0.1 1.9 1.2
H 1.8 1.5 0.9
H -1.3 1.6 -0.5

Saddle point (Å), 186 kJ/mol above the start
C -0.7 -2.0 0.1
N -0.3 -0.6 -0.0
C 0.5 -0.0 0.8
C 0.9 1.4 0.7
O 0.5 2.1 -0.5
C -0.6 1.3 -1.7
O -0.8 2.1 -2.5
H -1.8 -2.0 0.1
H -0.3 -2.4 1.1
H -0.3 -2.5 -0.7
H 0.8 -0.5 1.7
H 0.6 1.9 1.6
H 2.0 1.4 0.7
H -0.6 0.1 -0.9

Product (Å), 11 kJ/mol from the start
C -0.5 -2.2 0.5
N -0.2 -0.8 0.2
C 0.5 -0.2 1.0
C 0.9 1.2 0.8
O 0.4 1.7 -0.4
C -1.2 1.8 -3.0
O -1.3 2.7 -3.7
H -1.6 -2.2 0.5
H -0.1 -2.5 1.4
H -0.2 -2.8 -0.3
H 0.9 -0.6 2.0
H 0.6 1.9 1.6
H 2.0 1.3 0.8
H -0.1 1.0 -0.8

Changing bonds at start, saddle and product (Å; atoms numbered as listed): O5-C6 1.35, 1.79, 3.08; C6-H14 1.10, 1.49, 2.63; O5-H14 2.05, 2.26, 0.97